Computed reactant, transition state and product (gas phase, electronic energies; ±3 kJ/mol)

C[C@@H]1CC[C@H](Cl)[C@@H](C)C1 → CC1=CCCC(C)C1.Cl (loss of hydrogen chloride)

Start (Å)
C 2.1 1.5 -0.6
C 0.7 0.9 -0.3
C 0.5 0.9 1.2
C -0.9 0.2 1.5
C -0.9 -1.2 0.9
Cl 0.2 -2.3 1.8
C -0.6 -1.3 -0.5
C -1.8 -0.7 -1.3
C 0.7 -0.5 -0.8
H 2.3 1.6 -1.7
H 2.9 1.0 -0.1
H 2.1 2.6 -0.2
H -0.0 1.5 -0.8
H 1.3 0.4 1.7
H 0.4 1.9 1.6
H -1.7 0.8 1.1
H -1.0 0.1 2.6
H -1.9 -1.7 1.1
H -0.5 -2.3 -0.8
H -1.6 -0.7 -2.4
H -2.0 0.3 -1.1
H -2.7 -1.3 -1.2
H 0.9 -0.5 -1.9
H 1.5 -1.1 -0.4

Saddle point (Å), 224 kJ/mol above the start
C 2.1 1.7 -0.6
C 0.7 1.2 -0.2
C 0.7 0.8 1.3
C -0.8 0.4 1.6
C -1.3 -0.6 0.7
Cl -0.3 -2.6 2.0
C -0.7 -0.9 -0.5
C -1.6 -1.7 -1.5
C 0.4 -0.1 -1.1
H 2.1 1.9 -1.7
H 2.9 1.0 -0.4
H 2.3 2.7 -0.1
H -0.0 1.9 -0.4
H 1.3 0.0 1.5
H 1.0 1.7 1.9
H -1.4 1.3 1.5
H -0.9 0.1 2.7
H -2.2 -1.1 1.0
H -0.3 -1.7 0.2
H -0.9 -2.2 -2.2
H -2.2 -1.0 -2.1
H -2.2 -2.4 -1.0
H 0.1 0.2 -2.1
H 1.3 -0.7 -1.2

Product (Å), 49 kJ/mol from the start
C 2.0 1.8 -0.6
C 0.7 1.2 -0.3
C 0.6 0.9 1.2
C -0.8 0.5 1.6
C -1.5 -0.4 0.6
Cl 0.7 -3.1 1.4
C -0.9 -0.7 -0.6
C -1.6 -1.7 -1.5
C 0.3 0.0 -1.1
H 2.1 2.0 -1.7
H 2.8 1.0 -0.4
H 2.3 2.7 -0.1
H -0.1 2.0 -0.5
H 1.3 0.1 1.4
H 0.9 1.8 1.8
H -1.5 1.4 1.7
H -0.8 0.1 2.6
H -2.4 -1.0 1.0
H -0.1 -2.2 1.0
H -0.8 -2.5 -1.7
H -1.8 -1.2 -2.4
H -2.4 -2.2 -1.1
H 0.1 0.3 -2.1
H 1.1 -0.7 -1.1

Changing bonds at start, saddle and product (Å; atoms numbered as listed): C5–Cl6 1.81, 2.59, 3.51; C7–H19 1.09, 1.19, 2.31; Cl6–H19 2.76, 2.00, 1.29